Calculated reactions, lowest barriers found (electronic energies, gas phase; products apart)

# O=CSN=C=C=S

| product | barrier (kJ/mol) | reaction energy (kJ/mol) |
|---|---|---|
| N#CC(=S)OC=S | 89 ± 9 | -117 ± 9 |

# CC(C)OP(=O)(O)O

| product | barrier (kJ/mol) | reaction energy (kJ/mol) |
|---|---|---|
| CC(C)[OH+]P(=O)([O-])O | 175 ± 2 | +119 ± 2 |
| C=CC.O=P(O)(O)O | 183 ± 2 | +78 ± 2 |
| CC(C)OP(=O)([O-])[OH2+] | 187 ± 2 | +136 ± 2 |
| CC1(C)OP1(O)(O)O | 297 ± 2 | +186 ± 2 |